Computed activation energies (gas phase, no zero-point energy; from a machine-learned potential, ±0.019 eV)

Reactant: C=C=C/C(C)=N/C(C)OC
Product: C=C=CC(C)/N=C/C.C=O
Barrier: 2.23 eV

Reactant: C/C=C/SCO
Product: C=O.CCC=S
Barrier: 1.63 eV

Reactant: C/C=C/SCO
Product: C/C=C/S.C=O
Barrier: 2.27 eV